Lowest calculated barriers found (gas phase, no zero-point energy; reactants and products apart; closed-shell steps only; ±3 kJ/mol)

Start: CC[C@@](C)(ON)[C@H](O)CBr
- Br.C=C(O)C(C)(CC)ON: Ea = 257 kJ/mol; ΔE 68 kJ/mol
- C=C(CC)C(O)CBr.NO: Ea = 261 kJ/mol; ΔE 82 kJ/mol
- CCC(C)(/C=C\Br)ON.O: Ea = 317 kJ/mol; ΔE 73 kJ/mol
- CCC(C)ON.O=CCBr: Ea = 401 kJ/mol; ΔE 75 kJ/mol
- CBr.CCC(C)(C=O)ON: Ea = 404 kJ/mol; ΔE 63 kJ/mol


Start: CC/C(CN)=N/C(N)SC
- C=S.CCC(CN)/N=C/N: Ea = 154 kJ/mol; ΔE 78 kJ/mol
- C/C=C(/CN)NC(N)SC: Ea = 314 kJ/mol; ΔE 13 kJ/mol


Start: CC1C=CC1=S.ClC1OCCO1
- C[C@@H]1C(S)=C[C@H]1C1(Cl)OCCO1: Ea = 302 kJ/mol; ΔE -107 kJ/mol


Start: CCC(C)(C)C(NO)OCN
- CCC(C)(C)C(=N)OCN.O: Ea = 253 kJ/mol; ΔE -136 kJ/mol
- C=N.CCC(C)(C)C(O)NO: Ea = 355 kJ/mol; ΔE 84 kJ/mol


Start: C=C(C)[C@@H](C)[C@H](CC)NN
- CC[C@@H]1NNC(C)(C)[C@H]1C: Ea = 218 kJ/mol; ΔE -86 kJ/mol
- C=C(C)C(C)CCC.N=N: Ea = 476 kJ/mol; ΔE 62 kJ/mol


Start: O=C1N[C@@H]2O[C@H]12.S=c1nc[nH]nc1Br
- O=CN/C([O-])=C/Sc1nc[nH+]nc1Br: Ea = 65 kJ/mol; ΔE -169 kJ/mol


Start: CCC(NSS)(OC)PC=O
- CC/C(=N/SS)OC.OC=P: Ea = 101 kJ/mol; ΔE 60 kJ/mol
- CCC([NH2+]S[S-])(OC)PC=O: Ea = 162 kJ/mol; ΔE 78 kJ/mol
- CC/C(NSS)=P\C=O.CO: Ea = 193 kJ/mol; ΔE 35 kJ/mol
- CCC(NSS)(OC)/P=C/O: Ea = 199 kJ/mol; ΔE 15 kJ/mol
- CC/C(NSS)=P/C=O.CO: Ea = 204 kJ/mol; ΔE 13 kJ/mol


Start: C=CN/C=C(\C)OCC(N)N
- C=CN/C=C(\C)OCC=N.N: Ea = 249 kJ/mol; ΔE 67 kJ/mol
- C/C=N/C=C(\C)OCC(N)N: Ea = 278 kJ/mol; ΔE -42 kJ/mol